[R]C(O)CC(C)=O: computed barriers against R (gas phase, electronic energies; products apart; lowest routes found; ±2 kJ/mol)

R = tert-butyl: CC(=O)CC(O)C(C)(C)C → C=C(C)O.CC(C)(C)C=O

| R | barrier relative to R = H (kJ/mol) | reaction energy (kJ/mol) |
|---|---|---|
| hydroxy | -30 | 58 |
| fluoro | -24 | 88 |
| bromo | -21 | 108 |
| mercapto | -18 | 88 |
| 4-methylphenyl | -16 | 97 |
| cyclopropyl | -16 | 102 |
| 4-fluorophenyl | -15 | 99 |
| trimethylsilyl | -12 | 132 |
| 4-(trifluoromethyl)phenyl | -11 | 106 |
| chloromethyl | -8 | 128 |
| dimethylphosphino | -7 | 117 |
| ethyl | -7 | 112 |
| tert-butyl | -7 | 108 |
| acetoxy | -7 | 112 |
| acetyl | -6 | 134 |
| carbamoyl | -5 | 136 |
| methoxycarbonyl | -5 | 135 |
| methyl | -4 | 113 |
| trifluoromethyl | -3 | 148 |
| fluoromethyl | -3 | 122 |
| difluoromethyl | -2 | 144 |
| aminomethyl | -1 | 115 |
| H | 0 | 132 |
| cyanomethyl | 0 | 133 |
| cyano | 3 | 141 |
(R = H: 173 kJ/mol)